Isomers, calculated energies in kcal/mol (electronic energies, gas phase; best shapes found; ±0.7 kcal/mol)

| isomer | energy |
|---|---|
| O=C(F)SC1CCOC1=O | 0.0 |
| O=C1OCCC1C(=O)SF | 20.2 |
| O=C1SO[C@@]2(F)OCC[C@@H]12 | 22.1 |
| O=C1OCC/C1=C(/O)SF | 27.4 |
| O=C(SF)C1=C(O)OCC1 | 29.2 |
| O=CCC(C=O)C(=O)SF | 42.7 |
| O=C=C(CCO)C(=O)SF | 47.5 |

| isomer | energy |
|---|---|
| O=C=CC1=NC2(CC2)S1 | 0.0 |
| CCC1=NC(=C=C=O)S1 | 2.2 |
| O=C=C=C1NC2(CC2)S1 | 10.9 |
| O=C=C=C([S-])[NH+]=C1CC1 | 34.7 |